[1,5] hydrogen shift: 6 computed examples (gas phase, no zero-point energy; closed-shell steps only; from a machine-learned potential, ±0.02 eV)

(barrier, reaction energy; eV)
CC1CC(O)=CC(=N)O1 | CC1CC(=O)C=C(N)O1 | 3.16 | -0.35
C=NC1=CSCC1 | C/N=C1/[CH-][S+]=CC1 | 3.99 | +1.13
CC1P/C1=C/C#N | CC1=C(C=C=N)P1 | 2.94 | +1.16
BC=C=NC(=C)O | BC#C/N=C(\C)O | 2.02 | -0.19
CN(C=N)CS | CN(C=[NH2+])C[S-] | 0.61 | +0.53
CC1=NC(=S)[Si](C)(C)CC1 | CC1=CC[Si](C)(C)C(S)=N1 | 2.42 | +0.13